OCO with 5 partners: lowest calculated barriers found (gas phase, electronic energies; reactants and products apart)

hydrogen chloride: C=O.Cl.O, barrier 13.9 ± 0.3 kcal/mol, ΔE 14.0 ± 0.3 kcal/mol
formonitrile oxide: C=O.O/C=N\O, barrier 24.2 ± 0.4 kcal/mol, ΔE -17.4 ± 0.4 kcal/mol
N,N-dimethylvinylamine: CC(OCO)N(C)C, barrier 32.5 ± 0.6 kcal/mol, ΔE -14.5 ± 0.6 kcal/mol
1-methoxybutadiene: C/C=C\C(OC)OCO, barrier 50.0 ± 0.4 kcal/mol, ΔE -15.7 ± 0.4 kcal/mol
1,3-butadiene: C=CC(C)OCO, barrier 52.3 ± 0.3 kcal/mol, ΔE -13.8 ± 0.3 kcal/mol